Loss of ethane, calculated barrier and reaction energy (gas phase, no zero-point energy; products apart; closed-shell steps only; machine-learned potential)

(barrier, reaction energy; kJ/mol)
CCP(S)C(C)C>>CC.CC(C)P=S  261 ± 2  +75 ± 2
CCP1C(=S)CC(C)N=C1F>>CC.CC1=NC(F)=PC(=S)C1  287 ± 3  +104 ± 3
CCP(O)C(C)CO>>CC.CC(CO)P=O  294 ± 2  +81 ± 2
CC[C@H]1C(=O)[C@@H](C)CC=C1O>>CC.CC1C=CC(O)=CC1=O  299 ± 9  +60 ± 2
CCC(=O)/N=C(\C)OC>>C=C(N=C=O)OC.CC  334 ± 3  +101 ± 3
CC[C@](C)(N)O[C@@H](O)CO>>CC.CC(=N)OC(O)CO  388 ± 3  +37 ± 3
C=C(S)C(CC)(CN)NC>>C=C(S)/C(CN)=N/C.CC  431 ± 3  +62 ± 3
CCC(C)(CN)N(C)C>>C=C(CN)N(C)C.CC  455 ± 3  +61 ± 3